Calculated relative energies of isomers, kJ/mol (gas phase, no zero-point energy; best shapes found; from a machine-learned potential, ±3 kJ/mol)

C=CC(CC)NC(C)=O  0
CCC1CCOC(C)=N1  2
C=C1NC(CC)CCO1  65
C/C=C\CCOC(C)=N  67
C/C=N/C(CC)CC=O  67
C=C=NC(CC)CCO  143